Isomers, calculated energies in kcal/mol (gas phase, electronic energies; best shapes found; ±0.6 kcal/mol)

CC(C=O)P(C)S < CP(C)C(S)C=O < CP(C)C(O)C=S < CP(C)[C@H]1O[C@H]1S
0.0, 12.6, 19.2, 35.9

NC1=NC(N)OC1 < N=C/N=C(/N)CO < NC/N=C(/N)C=O < NC1=NCNOC1 < N=C1CONCN1 < C=NOCC(=N)N < C=C(N)NCN=O
0.0, 6.2, 13.5, 42.2, 45.3, 46.3, 65.2

C/C=C/OC1(Cl)NNS1 < C/C=C/OC([S-])(Cl)[NH+]=N < C/C=C/O/C(Cl)=[NH+]\N[S-]
0.0, 3.0, 19.7

CC1(C)CC[C@H](N)[C@H]1Br < CCC(C)(C)C(Br)C=N < CC1(C)CCC([NH3+])[C-]1Br
0.0, 13.7, 61.8

C/N=C/CN(C)CBr < NCC1CN(CBr)C1 < CN(CBr)CC1CN1 < [CH2-]/[NH+]=C/CN(C)CBr < C[NH+](CBr)C[C-]1CN1
0.0, 1.8, 10.3, 31.9, 86.4

C=C1CC(S)=C(N)O1 < C[C@]12C[C@H](S1)C(=N)O2 < CC(=O)CC(S)=C=N < C[C@]1(OC#N)C[C@@H]1S < C[C@]12C[C@@]1(S)C(=N)O2
0.0, 2.5, 12.1, 23.2, 23.9

CC1(F)CCOCC1 < CCC(C)(F)CC=O < C[C@H]1OCC[C@]1(C)F < C=CC(C)(F)CCO
0.0, 2.5, 2.6, 15.0

O=CNCCCOCO < OCO[C@H]1CCN[C@@H]1O < NCCC(C=O)OCO < NCC/C(=C\O)OCO
0.0, 5.7, 13.2, 25.6

CSCC(=O)C=O < CSC(O)C=C=O < CSC1OC=CO1 < CSO/C=C\C=O < CS[C@H]1O[C@H]1C=O < CSC1O/C1=C/O < C/[S+]=C/O/C=C/[O-]
0.0, 9.6, 17.2, 23.4, 23.6, 42.9, 59.3

NC(=O)CC(=O)CCl < NC(=O)C(C=O)CCl < NC(=O)C(O)/C=C\Cl < NC(=O)[C@H]1O[C@@H]1CCl < N=C(O)[C@H]1O[C@@H]1CCl < N/C(O)=C1\OC1CCl
0.0, 2.7, 13.1, 22.4, 35.1, 61.1